Calculated relative energies of isomers, kcal/mol (electronic energies, gas phase; best shapes found; from a machine-learned potential, ±0.7 kcal/mol)

| isomer | energy |
|---|---|
| CSC(=O)NC(C)(C)N=N | 0 |
| CSC(=O)CC(C)(N)N=N | 9 |
| CS[C@]1(O)C[C@@](C)(N=N)N1 | 32 |